Computed reactions, easiest found (gas phase, no zero-point energy; reactants and products apart; closed-shell steps only; machine-learned potential)

CCCc1ccc(C)cc1
→ CCCC1=C[C@@H]2C[C@@H]2C=C1: activation energy 87.6 ± 2.1 kcal/mol, ΔE 37.6 ± 0.4 kcal/mol
→ CC1=CC2CCCC2=CC1: activation energy 101.6 ± 0.4 kcal/mol, ΔE 19.3 ± 0.4 kcal/mol


C=CC(S)(CN)SC
→ C=CC(=S)CN.CS: activation energy 34.4 ± 0.6 kcal/mol, ΔE 16.2 ± 0.6 kcal/mol  (loss of methanethiol)
→ C/C=C(\S)CN.C=S: activation energy 40.4 ± 0.6 kcal/mol, ΔE 21.4 ± 0.6 kcal/mol
→ C=CC(=S)SC.CN: activation energy 72.0 ± 0.6 kcal/mol, ΔE 10.7 ± 0.6 kcal/mol  (loss of methylamine)
→ CS[C@@]1(S)CN[C@@H]1C: activation energy 73.9 ± 0.6 kcal/mol, ΔE 5.9 ± 0.6 kcal/mol
→ C=C[C@@H](S)[C@@H](N)SC: activation energy 79.6 ± 0.6 kcal/mol, ΔE -0.4 ± 0.6 kcal/mol
→ NCC1(S)CCCS1: activation energy 89.2 ± 0.6 kcal/mol, ΔE -21.8 ± 0.6 kcal/mol


C=CCCCCOc1ccccc1
→ C=CC.C=CCOc1ccccc1: activation energy 59.8 ± 0.5 kcal/mol, ΔE 24.4 ± 0.5 kcal/mol  (loss of propene)


C=C1OC1CF.CCC1(O)N=N1
→ CCC1(O[C@@]2(C)O[C@H]2CF)N=N1: activation energy 42.9 ± 0.8 kcal/mol, ΔE -27.8 ± 0.8 kcal/mol  (addition)


OB(O)CCCc1ccc(C(F)(F)F)cc1
→ C=CCc1ccc(C(F)(F)F)cc1.OBO: activation energy 67.0 ± 1.1 kcal/mol, ΔE 34.0 ± 1.1 kcal/mol


C=C(Br)C(O)(S)SCSC
→ C=C(Br)C(O)=S.CSCS: activation energy 37.0 ± 0.7 kcal/mol, ΔE 5.9 ± 0.7 kcal/mol
→ C=C(Br)C(=O)S.CSCS: activation energy 38.1 ± 0.7 kcal/mol, ΔE 3.2 ± 0.7 kcal/mol
→ C/C(Br)=C(\O)S.CSC=S: activation energy 38.5 ± 0.7 kcal/mol, ΔE 7.6 ± 0.7 kcal/mol
→ C=C(Br)C(=S)SCSC.O: activation energy 40.3 ± 0.7 kcal/mol, ΔE 1.4 ± 0.7 kcal/mol  (loss of water)
→ C=C(Br)C(=O)SCSC.S: activation energy 44.2 ± 0.7 kcal/mol, ΔE -0.2 ± 0.7 kcal/mol  (loss of hydrogen sulfide)
→ C=CBr.CSCSC(O)=S: activation energy 77.2 ± 0.7 kcal/mol, ΔE 7.7 ± 0.7 kcal/mol


COCCCN[N+](=O)[O-]
→ COCCC/N=[N+](\[O-])O: activation energy 40.4 ± 0.6 kcal/mol, ΔE 8.6 ± 0.6 kcal/mol  ([1,3] hydrogen shift)
→ COCCC=N.O=NO: activation energy 53.1 ± 0.7 kcal/mol, ΔE 3.6 ± 0.6 kcal/mol
→ COCCCO[N+](=N)[O-]: activation energy 75.5 ± 0.6 kcal/mol, ΔE 16.7 ± 0.6 kcal/mol  ([1,3] shift of a group)


CC1(CN)CNCB1N
→ C=C(C)CNCB(N)N: activation energy 38.3 ± 0.7 kcal/mol, ΔE -16.0 ± 0.6 kcal/mol
→ C/C(=C/N)CNCBN: activation energy 50.0 ± 0.6 kcal/mol, ΔE 15.5 ± 0.6 kcal/mol
→ C/C(=C\NCBN)CN: activation energy 71.6 ± 0.7 kcal/mol, ΔE 17.1 ± 0.6 kcal/mol
→ C=C1CNCB1N.CN: activation energy 78.4 ± 2.1 kcal/mol, ΔE 26.7 ± 0.6 kcal/mol  (loss of methylamine)
→ CB(N)C(C)(C=N)CN: activation energy 83.5 ± 2.1 kcal/mol, ΔE -0.8 ± 0.6 kcal/mol
→ C=N.CC1CNCB1N: activation energy 100.3 ± 0.6 kcal/mol, ΔE 24.6 ± 0.6 kcal/mol
→ C=NCB(N)C(C)CN: activation energy 108.1 ± 0.6 kcal/mol, ΔE 10.9 ± 0.6 kcal/mol